Calculated reaction energies (electronic energies, gas phase; reactants and products apart; closed-shell steps only)

Start: C/C(=C1/C(=O)[C@@H]1C)[C@H](C)Cl
  C/C(Cl)=C(/C)C1=C(O)C1C   ΔE 41 ± 3 kJ/mol  ([1,5] hydrogen shift)
  C=C(C(=C=O)CC)C(C)Cl   ΔE -101 ± 3 kJ/mol

Start: CC(F)/C=C/N.NC(=C=S)CCl
  C[C@@H](F)[C@H](C=N)[C@@](N)(C=S)CCl   ΔE -101 ± 4 kJ/mol  (addition)
  C[C@@H](F)[C@H](C=N)[C@](N)(C=S)CCl   ΔE -109 ± 4 kJ/mol  (addition)

Start: N#CC(=O)O
  [C-]#[N+]C(=O)O   ΔE 69 ± 1 kJ/mol  ([1,2] shift of a group)
  O=C=O.[C-]#[NH+]   ΔE 9 ± 1 kJ/mol  (loss of carbon dioxide)
  N#CO.[C-]#[O+]   ΔE 87 ± 1 kJ/mol  (loss of carbon monoxide)

Start: COC(C)B(C)C(=O)O
  COC(C)B(C)O.[C-]#[O+]   ΔE -105 ± 3 kJ/mol  (loss of carbon monoxide)
  CO[C@@H](C)B1O[C@]1(C)O   ΔE 38 ± 3 kJ/mol

Start: CC1=C=CSC=N1
  C#C/C(C)=N\C=S   ΔE 3 ± 2 kJ/mol  (ring opening)
  C#N.CC#CC=S   ΔE 39 ± 2 kJ/mol  (retro-[4+2] cycloaddition)
  CC1=NCSC#C1   ΔE 73 ± 2 kJ/mol  ([1,5] hydrogen shift)

Start: CCCC#COC(C)=O
  C=C=O.CCCC=C=O   ΔE 20 ± 2 kJ/mol  (loss of ketene)

Start: C=C(Br)[C@@H](PF)[Si@@H](C)CC
  CC[Si@H](C)[C@@H]1P(F)[C@]1(C)Br   ΔE -25 ± 3 kJ/mol
  CC[Si@H](C)[C@H]1[C@@H](Br)CP1F   ΔE -45 ± 3 kJ/mol

Start: C=CC(=S)C=C.CC(C)=NCBr
  C=CC1=CCN(CBr)C(C)(C)S1   ΔE -145 ± 4 kJ/mol  ([4+2] cycloaddition)
  C=CC(=S)C(C)C(C)(C)/N=C\Br   ΔE -85 ± 4 kJ/mol  (addition)

Start: CBNC.FC1(S)OC1=S
  CNB(C)S[C@@H]1O[C@]1(F)S   ΔE -187 ± 3 kJ/mol  (addition)

Start: C=CC1CBC(=C)C=C1Br
  C=CC1=C(Br)C=C(C)BC1   ΔE -43 ± 3 kJ/mol  ([1,5] hydrogen shift)
  Br[C@@]12C=C3BC[C@@H]1[C@H](C3)C2   ΔE 244 ± 3 kJ/mol
  C=CCC1=CC(Br)=CCB1   ΔE -15 ± 3 kJ/mol  ([1,5] shift of a group)
  BrC1=CC2=BCC1CCC2   ΔE 150 ± 3 kJ/mol
  C=C1[C@@H]2CB[C@@]1(C)C=C2Br   ΔE 2 ± 3 kJ/mol
  Br[C@@H]1C=C2BC[C@H]1C=CC2   ΔE 83 ± 3 kJ/mol
  C=C1CC2=C[C@@H](Br)[C@H]1CB2   ΔE 185 ± 3 kJ/mol

Start: CO[C@@]1([C@@]2(C)OC2=O)CCO1
  COC1(C(C)=O)CCO1.[C-]#[O+]   ΔE -50 ± 2 kJ/mol  (retro-[2+1] cycloaddition)
  COC1=C(C)OC(=O)OCC1   ΔE -115 ± 2 kJ/mol
  C=C(C(=O)O)C1(OC)CCO1   ΔE -92 ± 2 kJ/mol
  C=C(OC)C1(C)OC1=O.C=O   ΔE 70 ± 2 kJ/mol  (retro-[2+2] cycloaddition)
  C=C.COC(=O)C1(C)OC1=O   ΔE -16 ± 2 kJ/mol  (retro-[2+2] cycloaddition)

Start: CNC(=O)C(O)SC
  CNC(=O)C=O.CS   ΔE 79 ± 2 kJ/mol  (loss of methanethiol)
  C/N=C(/O)C(O)SC   ΔE 77 ± 2 kJ/mol  ([1,3] hydrogen shift)
  CN/C(O)=C(\O)SC   ΔE 102 ± 2 kJ/mol  ([1,3] hydrogen shift)
  CN(C)C(=O)C(O)S   ΔE 32 ± 2 kJ/mol
  CN=C=O.CSCO   ΔE 95 ± 2 kJ/mol